[R]CC(Cl)CC(C)=O (loss of hydrogen chloride): computed barriers against R (gas phase, no zero-point energy; closed-shell steps only; lowest routes found; ±0.7 kcal/mol)

R = formyl: CC(=O)CC(Cl)CC=O → CC(=O)C/C=C/C=O.Cl

barrier, kcal/mol
C=CCC(Cl)CC(C)=O → C=C/C=C/CC(C)=O.Cl: 53.9
CC(=O)CC(Cl)C[Si](C)(C)C → CC(=O)C/C=C/[Si](C)(C)C.Cl: 48.3
CC(=O)CC(C)Cl → C=CCC(C)=O.Cl: 54.9
CC(=O)CC(Cl)CNC(C)=O → CC(=O)C/C=C/NC(C)=O.Cl: 56.6
COC(=O)CC(Cl)CC(C)=O → COC(=O)/C=C/CC(C)=O.Cl: 56.7
CC(=O)CC(Cl)CC=O → CC(=O)C/C=C/C=O.Cl: 56.9